Computed activation energies (electronic energies, gas phase; from a machine-learned potential, ±0.5 kcal/mol)

**C=COC/C=C/c1ccco1**
1. C=CC(CC=O)c1ccco1; barrier 35.6 kcal/mol
2. C=C=Cc1ccco1.CC=O; barrier 61.3 kcal/mol